Computed activation energies (gas phase, electronic energies; relative to separate molecules; closed-shell steps only)

**ClC=C1N2OOON12.N=CC(O)N=S**
- N=C/C(O)=N/SC1(CCl)N2OOON21: barrier 67 ± 9 kJ/mol
**CC#CC(C)(CC)CF**
- C=C.CC=C=C(C)CF: barrier 257 ± 3 kJ/mol
- C#CC.CC/C(C)=C/F: barrier 458 ± 3 kJ/mol
- CC#CCC(C)(C)CF: barrier 527 ± 3 kJ/mol
**Fc1ccc(/C=[O+]/[B-](F)(F)F)cc1**
- FB(F)OC(F)c1ccc(F)cc1: barrier 122 ± 4 kJ/mol